Calculated reaction path (gas phase, no zero-point energy; machine-learned potential, ±2 kJ/mol)

C[C@H]1CCN[C@@H]1N → CC1C=NCC1.N (loss of ammonia)

19
reactant, positions in Å
C -1.5 1.1 -0.9
C -0.7 -0.0 -0.2
C 0.2 -0.8 -1.2
C 1.4 -1.4 -0.4
N 1.3 -0.8 0.9
C 0.4 0.4 0.8
N -0.2 0.8 2.1
H -2.0 1.7 -0.1
H -0.8 1.8 -1.4
H -2.2 0.7 -1.6
H -1.4 -0.7 0.3
H 0.5 -0.2 -2.0
H -0.4 -1.7 -1.7
H 2.3 -1.0 -0.9
H 1.4 -2.4 -0.3
H 0.7 -1.4 1.6
H 1.0 1.2 0.3
H -0.8 1.5 1.9
H 0.5 1.1 2.7

19
transition state, 245 kJ/mol above the reactant
C -1.3 1.3 -1.0
C -0.6 0.1 -0.4
C 0.2 -0.8 -1.3
C 1.2 -1.5 -0.4
N 1.4 -0.6 0.7
C 0.5 0.4 0.7
N -0.0 0.4 2.1
H -1.8 1.9 -0.2
H -0.6 1.9 -1.5
H -2.1 0.9 -1.7
H -1.3 -0.6 0.1
H 0.8 -0.1 -2.0
H -0.4 -1.4 -1.9
H 2.1 -1.8 -0.9
H 0.8 -2.5 -0.1
H 0.6 -0.5 2.1
H 0.9 1.5 0.5
H -1.0 0.3 2.2
H 0.3 1.1 2.7

19
product, 18 kJ/mol relative to the reactant
C -0.7 1.9 -1.7
C -0.6 0.8 -0.7
C -0.3 -0.6 -1.4
C 0.6 -1.3 -0.4
N 1.3 -0.2 0.4
C 0.6 0.9 0.2
N 0.2 -1.4 3.1
H -0.9 2.9 -1.1
H 0.1 2.0 -2.3
H -1.6 1.8 -2.3
H -1.5 0.7 -0.1
H 0.2 -0.4 -2.3
H -1.3 -1.1 -1.6
H 1.3 -2.0 -0.8
H -0.0 -1.9 0.4
H 0.9 -1.1 2.5
H 0.9 1.8 0.7
H 0.5 -2.2 3.6
H -0.0 -0.7 3.8

Changing bonds at start, saddle and product (Å; atoms numbered as listed): N5–H16 1.01, 1.58, 2.33; C6–N7 1.45, 1.55, 3.74; N7–H16 2.40, 1.14, 1.02


C=NSC(C)C1CC1 → C=CC1CC1.CN=S

19
reactant, positions in Å
C 2.3 2.6 -0.4
N 1.6 1.5 -0.3
S 1.0 1.1 1.2
C 0.2 -0.5 0.7
C 1.2 -1.5 0.2
C -0.9 -0.2 -0.3
C -2.1 -1.2 -0.3
C -2.3 0.2 0.2
H 2.5 3.3 0.4
H 2.7 2.9 -1.4
H -0.2 -0.8 1.7
H 2.0 -1.7 1.0
H 1.7 -1.1 -0.7
H 0.7 -2.4 -0.0
H -0.6 0.2 -1.2
H -2.5 -1.5 -1.2
H -2.0 -2.0 0.5
H -2.9 0.9 -0.4
H -2.4 0.3 1.3

19
transition state, 240 kJ/mol above the reactant
C 2.3 1.7 -0.4
N 1.0 2.2 -0.2
S 0.4 1.8 1.2
C 0.1 -0.4 0.6
C 1.4 -0.8 0.1
C -1.1 -0.4 -0.3
C -2.1 -1.5 -0.1
C -2.4 -0.1 0.3
H 2.9 1.7 0.5
H 2.7 1.9 -1.3
H -0.1 -0.6 1.7
H 2.2 -1.1 0.8
H 2.0 0.5 -0.4
H 1.4 -1.2 -0.9
H -0.9 -0.1 -1.3
H -2.5 -1.9 -1.0
H -1.9 -2.2 0.7
H -3.1 0.5 -0.3
H -2.5 0.1 1.3

19
product, 160 kJ/mol relative to the reactant
C 2.0 2.3 -0.6
N 0.6 2.5 -0.4
S 0.1 2.5 1.1
C 0.2 -1.2 0.6
C 1.5 -1.3 0.2
C -0.9 -0.9 -0.2
C -2.2 -1.7 0.0
C -2.1 -0.2 0.3
H 2.6 2.2 0.4
H 2.4 3.1 -1.2
H 0.0 -1.3 1.7
H 2.3 -1.5 0.9
H 2.2 1.3 -1.1
H 1.7 -1.2 -0.8
H -0.7 -0.8 -1.3
H -2.8 -2.0 -0.8
H -2.3 -2.3 0.9
H -2.6 0.5 -0.3
H -2.0 0.1 1.4

Changing bonds at start, saddle and product (Å; atoms numbered as listed): S3–C4 1.81, 2.34, 3.72; C5–H13 1.09, 1.52, 3.05; C1–H13 3.76, 1.25, 1.09